Lowest calculated barriers found (gas phase, electronic energies; products apart)

Reactions of S=C1CC=NCC1

| product | barrier (eV) | reaction energy (eV) | kind |
|---|---|---|---|
| SC1=CC=NCC1 | 2.37 ± 0.02 | -0.03 ± 0.02 | [1,3] hydrogen shift |
| C=NC1CC(=C)S1 | 2.56 ± 0.02 | 0.88 ± 0.02 | [3,3] sigmatropic shift |
| [S-]C1CC=[N+]=CC1 | 2.58 ± 0.02 | 1.86 ± 0.09 | hydrogen shift |
| S[C@]12CC=N[C@H]1C2 | 2.75 ± 0.02 | 0.47 ± 0.02 |  |
| [C-]#[N+]CCC(C)=S | 2.93 ± 0.02 | 0.73 ± 0.02 |  |

Reactions of CC1(C)CC(O)=C1N

| product | barrier (eV) | reaction energy (eV) | kind |
|---|---|---|---|
| C=C(O)C(N)=C(C)C | 1.53 ± 0.02 | -0.32 ± 0.03 | ring opening |
| CC(C)(C)C(N)=C=O | 3.29 ± 0.03 | -0.19 ± 0.02 |  |
| CC(C)CC(O)=C=N | 3.99 ± 0.02 | 0.45 ± 0.02 |  |

Reactions of NC/C=C1/CCSC1

| product | barrier (eV) | reaction energy (eV) | kind |
|---|---|---|---|
| C=CC1=CSCC1.N | 2.16 ± 0.02 | 0.29 ± 0.02 | loss of ammonia |
| C=C(/C=C\N)CCS | 2.94 ± 0.03 | 0.40 ± 0.02 |  |
| [NH3+]C/[C-]=C1/CCSC1 | 3.01 ± 0.02 | 2.96 ± 0.02 | [1,3] hydrogen shift |
| C=CC1(N)CCSC1 | 3.05 ± 0.09 | -0.11 ± 0.02 | [1,3] shift of a group |
| C=C(CC=S)CCN | 3.08 ± 0.09 | 0.74 ± 0.02 |  |
| C=CC1=CCSC1.N | 3.20 ± 0.02 | 0.36 ± 0.02 | loss of ammonia |
| C1C[C@H]([C@@H]2CN2)CS1 | 3.51 ± 0.02 | 0.41 ± 0.02 |  |

Reactions of C=CC(C)(S)OC

| product | barrier (eV) | reaction energy (eV) | kind |
|---|---|---|---|
| C=CC(C)=S.CO | 1.65 ± 0.02 | 0.47 ± 0.02 | loss of methanol |
| C/C=C(\C)S.C=O | 2.12 ± 0.02 | 0.40 ± 0.02 | loss of formaldehyde |
| C=CC(=C)OC.S | 2.25 ± 0.02 | 0.65 ± 0.02 | loss of hydrogen sulfide |
| CO[C@]1(C)S[C@@H]1C | 2.27 ± 0.02 | -0.32 ± 0.02 |  |
| C=C.COC(C)=S | 2.49 ± 0.09 | 0.33 ± 0.02 | loss of ethylene |
| C=CC(=C)S.CO | 2.96 ± 0.02 | 0.68 ± 0.02 | loss of methanol |
| C=C=C(C)S.CO | 3.32 ± 0.02 | 1.24 ± 0.02 | loss of methanol |
| C=CC(CS)OC | 3.74 ± 0.02 | 0.10 ± 0.02 |  |
| C.C=CC(=S)OC | 3.87 ± 0.09 | 0.09 ± 0.02 | loss of methane |